Lowest calculated barriers found (gas phase, no zero-point energy; reactants and products apart; closed-shell steps only; from a machine-learned potential)

From C=NC(SCO)C(=C)C
1. C=C(C)/C=N/C.OC=S; barrier 1.43 ± 0.03 eV   ΔE +0.07 ± 0.03 eV
2. C=NC=C(C)C.OC=S; barrier 1.77 ± 0.03 eV   ΔE +0.13 ± 0.03 eV
3. C=NC(S)C(=C)C.C=O; barrier 2.35 ± 0.03 eV   ΔE +0.88 ± 0.03 eV  (loss of formaldehyde)
4. C=C(C)/C=N/CO.C=S; barrier 2.44 ± 0.03 eV   ΔE +0.79 ± 0.03 eV
5. C=NC1SCOC1(C)C; barrier 2.46 ± 0.03 eV   ΔE -0.55 ± 0.03 eV
6. C=C1CCNC1SCO; barrier 2.75 ± 0.09 eV   ΔE -0.63 ± 0.03 eV
7. CC1CCN=C1SCO; barrier 2.99 ± 0.03 eV   ΔE -1.34 ± 0.03 eV
8. C#CC.C/N=C\SCO; barrier 3.10 ± 0.03 eV   ΔE +1.42 ± 0.03 eV
9. C=N[C@@H]1SCOC[C@H]1C; barrier 3.15 ± 0.03 eV   ΔE -0.43 ± 0.03 eV

* * *

From BC.C=CC(=O)O
1. CBC(C)C(=O)O; barrier -0.14 ± 0.02 eV   ΔE -1.55 ± 0.02 eV  (addition)
2. C=CC=O.CBO; barrier 0.66 ± 0.02 eV   ΔE -1.33 ± 0.02 eV
3. C=CC(=O)OBC.[H][H]; barrier 0.76 ± 0.02 eV   ΔE -1.01 ± 0.02 eV
4. BOC(=O)C=C.C; barrier 0.98 ± 0.02 eV   ΔE -1.17 ± 0.02 eV
5. BO.C=CC(C)=O; barrier 1.61 ± 0.02 eV   ΔE -1.04 ± 0.02 eV
6. CBCC=C(O)O; barrier 1.86 ± 0.02 eV   ΔE -0.44 ± 0.02 eV  (addition)

* * *

From C=CN.O
1. CC(N)O; barrier 1.90 ± 0.01 eV   ΔE -0.69 ± 0.01 eV  (addition)
2. NCCO; barrier 2.83 ± 0.01 eV   ΔE -0.39 ± 0.01 eV  (addition)
3. C=C(N)O.[H][H]; barrier 4.26 ± 0.01 eV   ΔE +0.69 ± 0.01 eV

* * *

From NCC(CC1CC1)[N+](=O)[O-]
1. NC/C=C\C1CC1.O=NO; barrier 2.21 ± 0.03 eV   ΔE +1.03 ± 0.03 eV
2. N/C=C\CC1CC1.O=NO; barrier 2.32 ± 0.03 eV   ΔE +0.74 ± 0.03 eV
3. NCC(CC1CC1)ON=O; barrier 2.77 ± 0.03 eV   ΔE +0.10 ± 0.03 eV  ([1,2] shift of a group)
4. N/C=C/CC1CC1.O=NO; barrier 2.95 ± 0.09 eV   ΔE +0.76 ± 0.03 eV

* * *

From C=CC(F)F.c1c[nH]cn1
1. FC(F)[C@@H]1C[C@H]2N=C[C@@H]1N2; barrier 1.03 ± 0.03 eV   ΔE -0.27 ± 0.03 eV  ([4+2] cycloaddition)
2. FC(F)CCC1C=NC=N1; barrier 2.04 ± 0.03 eV   ΔE -0.50 ± 0.03 eV  (addition)
3. FC(F)=CCC1CNC=N1; barrier 2.25 ± 0.03 eV   ΔE -0.01 ± 0.03 eV  (addition)
4. FC(F)=CCC1NC=CN1; barrier 2.29 ± 0.03 eV   ΔE +0.59 ± 0.03 eV  (addition)
5. FC(F)=CCN1C=CNC1; barrier 2.47 ± 0.03 eV   ΔE +0.96 ± 0.03 eV  (addition)
6. C=C(C(F)F)C1N=CCN1; barrier 2.63 ± 0.03 eV   ΔE +0.14 ± 0.03 eV  (addition)

* * *

From N#CC/C=C/O
1. N=C1CC1C=O; barrier 2.64 ± 0.02 eV   ΔE +1.26 ± 0.02 eV
2. N#CCCC=O; barrier 2.66 ± 0.02 eV   ΔE -0.39 ± 0.02 eV  ([1,3] hydrogen shift)
3. OC1C=CC=N1; barrier 3.30 ± 0.09 eV   ΔE +0.17 ± 0.02 eV
4. C#CCC#N.O; barrier 3.50 ± 0.02 eV   ΔE +1.32 ± 0.02 eV  (loss of water)
5. OC1=CC[C]N1; barrier 4.10 ± 0.02 eV   ΔE +1.50 ± 0.02 eV
6. N=C1CC=C1O; barrier 4.52 ± 0.02 eV   ΔE +0.80 ± 0.02 eV

* * *

From C=C(C(C)N)N(C)C
1. C[C@@H]1N[C@@]1(C)N(C)C; barrier 2.76 ± 0.02 eV   ΔE +0.45 ± 0.02 eV
2. C=C([C-](C)N)[NH+](C)C; barrier 2.99 ± 0.02 eV   ΔE +2.09 ± 0.02 eV  ([1,3] hydrogen shift)
3. [CH-]=C(C(C)N)[NH+](C)C; barrier 3.07 ± 0.02 eV   ΔE +2.70 ± 0.02 eV  ([1,3] hydrogen shift)

* * *

From C=CC/C=C\CC(C)=O
1. CC1(O)CC=CC=CC1; barrier 1.73 ± 0.02 eV   ΔE -0.51 ± 0.02 eV
2. CC(=O)C/C=C\C1CC1; barrier 2.91 ± 0.02 eV   ΔE +0.16 ± 0.02 eV

* * *

From CCC1=C(S)CCC(F)=N1
1. CCC1N=C(F)CCC1=S; barrier 2.07 ± 0.03 eV   ΔE +0.06 ± 0.03 eV
2. CCC1=NC(F)=CCC1S; barrier 2.12 ± 0.03 eV   ΔE +0.24 ± 0.03 eV  ([1,5] hydrogen shift)
3. CCC1=NC(F)CC=C1S; barrier 2.18 ± 0.03 eV   ΔE +0.23 ± 0.03 eV  ([1,5] hydrogen shift)
4. C.C=C1N=C(F)CCC1=S; barrier 2.79 ± 0.03 eV   ΔE +0.77 ± 0.03 eV  (loss of methane)

* * *

From CC1=CNCC1F
1. Cc1cc[nH]c1.F; barrier 1.64 ± 0.02 eV   ΔE -0.42 ± 0.02 eV  (loss of hydrogen fluoride)
2. C[C@@H]1C=[NH+][CH-][C@@H]1F; barrier 2.46 ± 0.02 eV   ΔE +1.33 ± 0.02 eV  (hydrogen shift)
3. C[C@@]1(C=N)C[C@@H]1F; barrier 2.91 ± 0.02 eV   ΔE +0.81 ± 0.02 eV  ([1,3] shift of a group)

* * *

From C=CF.P
1. FCCP; barrier 2.23 ± 0.01 eV   ΔE -1.13 ± 0.01 eV  (addition)
2. C=CP.F; barrier 3.48 ± 0.01 eV   ΔE -0.52 ± 0.01 eV

* * *

From C[C@H]1S[C@H](N)S1
1. CC=S.NC=S; barrier 1.61 ± 0.02 eV   ΔE +0.57 ± 0.02 eV  (retro-[2+2] cycloaddition)